Calculated relative energies of isomers, kJ/mol (electronic energies, gas phase; best shapes found; machine-learned potential)

CCSC1=CCOC=C1 < C=C/C(=C\C=O)SCC < C/C=C(\C=C=O)SCC < CCSC1=CCC1C=O < C=C=C(/C=C\O)SCC < C=CC(=C=CO)SCC < CCSC1(/C=C\O)C=C1
0, 10 ± 3, 13 ± 3, 44 ± 3, 87 ± 3, 102 ± 3, 178 ± 3

N#C/C=N\C(=O)CCC#N < N#C/C=N\C(=O)CC=C=N < N#C/C=N\C(=O)C1CC1=N < N#C/C=[NH+]\C([O-])=C\CC#N
0, 111 ± 3, 159 ± 3, 168 ± 9

CC(=O)c1ccc(Br)cc1 < O=CCc1ccc(Br)cc1 < Brc1ccc(C2CO2)cc1 < O=C/C=C1/C=CC(Br)=CC1 < BrC12C=CC(=COC1)C=C2
0, 37 ± 3, 124 ± 3, 142 ± 3, 382 ± 3

O=C(CF)/N=C/c1cccs1 < [O-]C(=C\F)/[NH+]=C/c1cccs1 < O=C(CF)/N=C/C=C=CC=S
0, 131 ± 3, 208 ± 3

C#CCC(=O)/N=C\c1ccc(N)cc1 < C#C/C=C(O)\N=C/c1ccc(N)cc1 < C#CCC(=O)/N=C\C1=CCC(=N)C=C1
0, 46 ± 4, 121 ± 4

C[C@H](N)[C@@H](N)C(N)=O < C[C@H](N)[C@@H](N)C(=N)O < CC(N)/C(N)=C(\N)O < CC(N)/C(N)=C(\[NH3+])[O-]
0, 69 ± 2, 96 ± 2, 186 ± 2